Computed activation energies (electronic energies, gas phase; ±3 kJ/mol)

Start: C=C1C(C)C=CCN1O

| product | barrier (kJ/mol) |
|---|---|
| CC1=[N+]([O-])CC=CC1C | 111 |
| C=C1C(C)C=CC[NH+]1[O-] | 200 |
| C=C1N=CC=CC1C.O | 257 |
| CC1=[N+](O)[CH-]C=CC1C | 281 |
| C=C1[C@@H](C)C[C@H]2CN1O2 | 345 |